[R]C=CC with hydrogen cyanide (addition): calculated barriers for 6 substituents R (gas phase, no zero-point energy; relative to separate molecules; lowest routes found; from a machine-learned potential)

R = difluoromethyl: C#N.C/C=C\C(F)F → C=CC(N=C)C(F)F

| R | barrier (kcal/mol) | reaction energy (kcal/mol) |
|---|---|---|
| phenyl | 47.3 ± 0.8 | 1.8 ± 0.8 |
| methyl | 44.2 ± 0.4 | -1.0 ± 0.4 |
| H | 45.0 ± 0.4 | 0.7 ± 0.4 |
| vinyl | 46.6 ± 0.5 | 4.4 ± 0.5 |
| difluoromethyl | 46.1 ± 0.6 | -1.5 ± 0.6 |
| hydroxy | 45.9 ± 0.4 | 0.2 ± 0.4 |